Lowest calculated barriers found (electronic energies, gas phase; products apart, ions in contact)

reaction, barrier, reaction energy (kcal/mol)
CS[Si](C)(F)C(C)=O -> CS[C@@]1(C)O[Si@]1(C)F | 45.1 ± 0.6 | +14.5 ± 0.6
CS[Si](C)(F)C(C)=O -> CS[Si@@]1(F)C[C@@]1(C)O | 65.4 ± 2.1 | +38.5 ± 0.6
CS[Si](C)(F)C(C)=O -> C=C(O)[Si](C)(F)SC | 66.0 ± 0.6 | +4.5 ± 0.6
CS[Si](C)(F)C(C)=O -> CO[C@@]1(C)S[Si@@]1(C)F | 67.3 ± 0.6 | +21.5 ± 0.6
CS[Si](C)(F)C(C)=O -> CS[Si@@]1(C)O[C@]1(C)F | 67.6 ± 0.6 | +40.3 ± 0.6
CS[Si](C)(F)C(C)=O -> [CH2-][Si](F)([SH+]C)C(C)=O | 76.5 ± 0.6 | +64.8 ± 0.6
CS[Si](C)(F)C(C)=O -> C[C@@]1(O)CS[Si@]1(C)F | 84.0 ± 0.6 | +1.6 ± 0.6
CS[Si](C)(F)C(C)=O -> CS[Si](C)(C)F.[C-]#[O+] | 86.9 ± 0.6 | -6.2 ± 0.6
CN(C=O)C(C)(Cl)NN -> C/C(=[NH+]/N)N(C)C=O.[Cl-] | 10.8 ± 0.6 | +10.4 ± 0.6
CN(C=O)C(C)(Cl)NN -> C/C(=N\C=O)NN.CCl | 72.2 ± 0.7 | +9.9 ± 0.6
CN(C=O)C(C)(Cl)NN -> C.CC(Cl)(N=C=O)NN | 91.8 ± 0.6 | +3.2 ± 0.6
NC(O)C1=C(Cl)[Si]1(O)O -> NC=C=C(Cl)[Si](O)(O)O | 33.2 ± 0.6 | -44.6 ± 0.6
NC(O)C1=C(Cl)[Si]1(O)O -> N.O=CC1=C(Cl)[Si]1(O)O | 41.7 ± 0.6 | +11.5 ± 0.6
NC(O)C1=C(Cl)[Si]1(O)O -> N[Si](O)(O)C(Cl)=C=CO | 44.2 ± 0.7 | -29.0 ± 0.6
NC(O)C1=C(Cl)[Si]1(O)O -> NC(O)/C=C(\Cl)[Si](=O)O | 44.6 ± 0.7 | -2.9 ± 0.6
NC(O)C1=C(Cl)[Si]1(O)O -> N=CC1=C(Cl)[Si]1(O)O.O | 57.2 ± 0.6 | +11.7 ± 0.6